Hydrogen shift, carried by another molecule, calculated (gas phase, no zero-point energy; reactants and products apart; closed-shell steps only; ±3 kJ/mol)

barrier, reaction energy in kJ/mol
B/C=C(\N)O.O/C=C1\NCO1>>B/C=C(\[NH3+])[O-].O/C=C1\NCO1  52  68
ON1CCC1=S.SC1=NC1Cl>>ON1CCC1=S.S=C1NC1Cl  55  -2
C#[N+][O-].COCOCB(O)O>>COCOCB(O)O.[C-]#[N+]O  149  61
C#[N+][O-].COCOC[SiH3]>>COCOC[SiH3].[C-]#[N+]O  170  61
CCCOCOC.c1c[nH]cn1>>C1=NC=NC1.CCCOCOC  174  69
C#CC(C)CS.CO/C(Cl)=C/O>>C#CC(C)CS.COC(Cl)C=O  272  -31